Loss of hydrogen bromide, calculated barrier (gas phase, electronic energies; relative to separate molecules; closed-shell steps only; machine-learned potential, ±0.6 kcal/mol)

(barrier; kcal/mol)
C#C[C@@H](Br)O[C@H](O)OC>>Br.C#C[C@H]1CO[C@@H](O)O1  62.9
FC1(Br)CCC(=S)S1>>Br.FC1=CCC(=S)S1  47.2
CC/C=C(/C)Br.CPC(C)O>>Br.C/C=C/CC.CPC(C)=O  51.9
CNC#CC(Cl)Br>>Br.CN=C=C=CCl  30.4
CC1=CCC(O)(Br)CN1>>Br.CC1=CCC(=O)CN1  32.7
CC(Br)C(=N)CO>>Br.C=CC(=N)CO  57.6
C=C(S)C(S)(Br)CC>>Br.C=C(S)/C(S)=C\C  38.5
C=CC(=O)/C(Br)=N/C>>Br.C=CC([O-])=C=[N+]=C  51.5
CB(N)C(C)Br>>Br.C=CB(C)N  50.6
CCC(O)(Br)[SiH2]OC>>Br.CCC(=O)[SiH2]OC  25.2